[1,6] hydrogen shift, calculated (gas phase, electronic energies; closed-shell steps only; from a machine-learned potential, ±0.6 kcal/mol)

barrier, reaction energy in kcal/mol
- CC(=N)C(=O)C#CS → CC(=[NH2+])C(=O)C#C[S-]: 17.4, 0.7
- C=C(S)N=C=CCO → C/C(S)=N/[C]/C=C/O: 58.5, 14.3
- C#CC(COC)[N+]#N → C#CC(C[O+]=C)N=N: 49.8, 34.6
- C=C(CCN)N=C=C(C)CC → C/C=C(/C)[C]/N=C(\C)CCN: 57.2, 15.7
- C=C(CC)N=C=C=CO → CC/C(C)=N/C#C[C]O: 64.8, 29.6